Computed reactions, easiest found (electronic energies, gas phase; reactants and products apart)

reactant: CC(=O)[C@H](Br)[C@H](C)N
product: C/C(O)=C/Br.CC=N
barrier: 39.7 ± 0.6 kcal/mol
reaction energy: 27.7 ± 0.6 kcal/mol

reactant: CC(=O)[C@H](Br)[C@H](C)N
product: C[C@@H]1N[C@@](C)(O)[C@@H]1Br
barrier: 51.7 ± 0.6 kcal/mol
reaction energy: 13.4 ± 0.6 kcal/mol

reactant: CC(=O)[C@H](Br)[C@H](C)N
product: Br.CC(=O)/C=C(\C)N
barrier: 55.0 ± 0.6 kcal/mol
reaction energy: 9.1 ± 0.6 kcal/mol

reactant: CC(=O)[C@H](Br)[C@H](C)N
product: C/C=C(/Br)C(C)=O.N
barrier: 55.5 ± 0.6 kcal/mol
reaction energy: 17.3 ± 0.6 kcal/mol

reactant: CC(=O)[C@H](Br)[C@H](C)N
product: C/C(O)=C(\Br)C(C)N
barrier: 66.6 ± 0.6 kcal/mol
reaction energy: 6.4 ± 0.6 kcal/mol

reactant: CC(=O)[C@H](Br)[C@H](C)N
product: C=C(O)[C@H](Br)[C@H](C)N
barrier: 71.0 ± 0.6 kcal/mol
reaction energy: 10.2 ± 0.6 kcal/mol

reactant: CC(=O)[C@H](Br)[C@H](C)N
product: C[C@H](N)[C@H](C)C(=O)Br
barrier: 72.7 ± 0.6 kcal/mol
reaction energy: -4.5 ± 0.6 kcal/mol

reactant: CC(=O)[C@H](Br)[C@H](C)N
product: C=C=O.CC(N)CBr
barrier: 91.3 ± 0.6 kcal/mol
reaction energy: 26.9 ± 0.6 kcal/mol

reactant: N=C(Br)OC(=O)NN
product: N#CBr.NNC(=O)O
barrier: 25.9 ± 0.6 kcal/mol
reaction energy: 8.0 ± 0.6 kcal/mol

reactant: N=C(Br)OC(=O)NN
product: NC(=O)Br.NN=C=O
barrier: 47.6 ± 0.6 kcal/mol
reaction energy: 3.7 ± 0.6 kcal/mol

reactant: N=C(Br)OC(=O)NN
product: N=C(Br)O/C(O)=N\N
barrier: 59.4 ± 0.6 kcal/mol
reaction energy: 17.3 ± 0.6 kcal/mol

reactant: C=NOC(C)(C)O
product: C=[NH+][O-].CC(C)=O
barrier: 22.8 ± 0.5 kcal/mol
reaction energy: 22.8 ± 0.5 kcal/mol

reactant: C=NOC(C)(C)O
product: CC(C)=O.CN=O
barrier: 51.5 ± 0.6 kcal/mol
reaction energy: 24.8 ± 0.5 kcal/mol

reactant: C=NOC(C)(C)O
product: C=C(C)O.CN=O
barrier: 62.7 ± 0.6 kcal/mol
reaction energy: 35.8 ± 0.5 kcal/mol

reactant: C=CC(=C)S.CCSC(C)Cl
product: C=C[C@](C)(S)[C@@](C)(Cl)SCC
barrier: 45.3 ± 2.1 kcal/mol
reaction energy: -16.2 ± 0.8 kcal/mol

reactant: C=CC(=C)S.CCSC(C)Cl
product: C=C[C@](C)(S)[C@@H](C)S[C@H](C)Cl
barrier: 46.3 ± 2.1 kcal/mol
reaction energy: -19.7 ± 0.8 kcal/mol

reactant: C=CC(=C)S.CCSC(C)Cl
product: C/C=C(/S)CC(C)(Cl)SCC
barrier: 47.3 ± 2.1 kcal/mol
reaction energy: -21.8 ± 0.8 kcal/mol

reactant: C=CC(=C)S.CCSC(C)Cl
product: C=C[C@](C)(S)C[C@H](Cl)SCC
barrier: 56.5 ± 2.1 kcal/mol
reaction energy: -17.8 ± 0.8 kcal/mol

reactant: C=CC(=C)S.CCSC(C)Cl
product: C=C(S)CCC(C)(Cl)SCC
barrier: 79.2 ± 0.8 kcal/mol
reaction energy: -21.9 ± 0.8 kcal/mol